Isomers, calculated energies in eV (gas phase, electronic energies; best shapes found; ±0.03 eV)

isomer,energy
CC(C)(C)[S+]=C=NCCC#N,0.00
CC(C)C[S+]=C=NCCC#N,0.22
CC(C)(C)S[C]/N=C\CC#[NH+],2.09